Isomers, calculated energies in kcal/mol (gas phase, no zero-point energy; best shapes found; ±0.6 kcal/mol)

isomer,energy
CC(=O)O[C@H]1CC[C@@H](CF)C1=O,0
CC(=O)OC(C=O)CC/C=C/F,23
C[C@@]1(O)OC2=C(O1)[C@H](CF)CC2,25
CC(=O)OC(=C=O)CCCCF,31

isomer,energy
C=C/C(F)=C\C(=C)OC,0
CO/C(C)=C1\CC=C1F,11
C=CC(F)=C=C(C)OC,14
CC/C=C(/F)C#COC,27
C=C(OC)C1=C(F)C1C,39